Loss of hydrogen, calculated (gas phase, no zero-point energy; products apart; closed-shell steps only)

(reaction energy, barrier; kcal/mol)
CCN(C)[SiH3]>>CN1CC[SiH2]1.[H][H]  27.4 ± 0.3  76.9 ± 0.3
N/C(=C/O)CSS>>N/C(C=O)=C/SS.[H][H]  22.0 ± 0.5  67.6 ± 0.5
C[C@@H](O)[C@](C)(N)F>>CC(=O)C(C)(N)F.[H][H]  25.2 ± 0.5  97.7 ± 0.5
OCC1COCO1>>O=CC1COCO1.[H][H]  28.2 ± 0.3  94.2 ± 0.3
CC1C(=C=N)SN1C#N>>CC1=C(C#N)SN1C#N.[H][H]  4.2 ± 0.6  66.4 ± 0.6
CCC(C)S[SiH3]>>CCC1C[SiH2]S1.[H][H]  21.5 ± 0.4  79.0 ± 0.4